Computed reactant, transition state and product (electronic energies, gas phase; ±0.8 kcal/mol)

C=C1CC(C)(CC)O/C1=C\N → C=C(CC)CC(=C)C(=O)CN

26
reactant, positions in Å
C -0.89 -1.01 2.86
C -0.70 -0.66 1.58
C -0.21 -1.55 0.47
C 0.47 -0.56 -0.47
C 1.90 -0.28 -0.02
C 0.38 -0.96 -1.93
C 0.97 0.05 -2.90
O -0.30 0.65 -0.30
C -0.84 0.66 0.98
C -1.40 1.77 1.46
N -1.37 3.00 0.79
H -0.75 -2.03 3.18
H -1.20 -0.29 3.60
H 0.46 -2.34 0.81
H -1.06 -2.01 -0.04
H 2.54 -1.14 -0.21
H 2.30 0.58 -0.54
H 1.91 -0.07 1.05
H 0.88 -1.93 -2.04
H -0.68 -1.11 -2.16
H 0.51 1.02 -2.77
H 0.81 -0.27 -3.93
H 2.05 0.16 -2.76
H -1.86 1.76 2.43
H -2.20 3.55 0.91
H -1.13 2.90 -0.19

26
transition state, 56.0 kcal/mol above the reactant
C -1.43 -1.24 2.51
C -1.01 -0.86 1.31
C -0.25 -1.75 0.32
C 0.67 -0.90 -0.50
C 1.50 -0.04 0.23
C 0.62 -0.98 -1.99
C 1.14 0.25 -2.71
O -1.44 0.51 -0.52
C -1.20 0.49 0.71
C -0.59 1.60 1.34
N -0.57 2.83 0.69
H -1.23 -2.24 2.88
H -1.99 -0.58 3.15
H 0.30 -2.50 0.90
H -0.96 -2.27 -0.32
H 1.86 -0.43 1.18
H 2.24 0.55 -0.30
H 0.67 0.79 0.78
H 1.21 -1.86 -2.30
H -0.41 -1.18 -2.29
H 0.58 1.13 -2.40
H 1.03 0.14 -3.79
H 2.20 0.43 -2.51
H -0.40 1.59 2.41
H -0.82 3.62 1.27
H -1.10 2.80 -0.17

26
product, 9.0 kcal/mol relative to the reactant
C -0.39 -0.80 2.55
C -0.58 -0.54 1.25
C -0.14 -1.47 0.16
C 0.98 -0.90 -0.69
C 2.02 -0.27 -0.13
C 0.82 -1.12 -2.17
C 1.95 -0.60 -3.04
O -1.51 0.85 -0.39
C -1.25 0.70 0.79
C -1.63 1.77 1.80
N -2.05 2.99 1.14
H 0.08 -1.72 2.87
H -0.71 -0.11 3.32
H 0.17 -2.42 0.60
H -0.99 -1.68 -0.49
H 2.08 -0.13 0.94
H 2.83 0.13 -0.73
H -0.76 1.96 2.44
H 0.68 -2.19 -2.34
H -0.12 -0.65 -2.46
H 2.08 0.48 -2.91
H 1.74 -0.79 -4.09
H 2.90 -1.08 -2.79
H -2.40 1.34 2.45
H -2.88 3.38 1.58
H -2.29 2.77 0.18

Changing bonds at start, saddle and product (Å; atoms numbered as listed): C4-O8 1.45, 2.53, 3.07; C5-H18 1.09, 1.30, 4.40; C10-H18 3.81, 1.60, 1.09